Calculated barriers for different R in [R]CC(=O)F with methylamine (addition) (gas phase, electronic energies; relative to separate molecules; lowest routes found; from a machine-learned potential, ±3 kJ/mol)

R = carboxy: CN.O=C(O)CC(=O)F → CNC(O)(F)CC(=O)O

R,barrier / kJ/mol,reaction energy / kJ/mol
difluoromethyl,98,-43
propynyl,106,-44
carboxy,111,-47
propargyl,122,-33
allyl,123,-24
isopropenyl,123,-32
ethyl,123,-27
2-hydroxyethyl,124,-28
dimethylamino,128,-44